Calculated reactions, lowest barriers found (gas phase, no zero-point energy; relative to separate molecules; closed-shell steps only; machine-learned potential, ±4 kJ/mol)

reaction, reaction energy, barrier (kJ/mol)
C=COC.CC(C)CS(=O)(=O)Cl -> COCCOS(=O)(Cl)=CC(C)C | 153 | 306
C=COC.CC(C)CS(=O)(=O)Cl -> CO/C=C\S(=O)(O)(Cl)CC(C)C | 201 | 314